Easiest reactions found, calculated (electronic energies, gas phase; products apart; closed-shell steps only; machine-learned potential, ±0.7 kcal/mol)

From NC1=N[C@@H](Br)[C@H](O)C1
→ N=C1C[C@@H](O)[C@H](Br)N1: ΔE 0.3 kcal/mol, activation energy 52.5 kcal/mol  ([1,3] hydrogen shift)
→ NC1=[NH+][C@@H](Br)[C@H]([O-])C1: ΔE 39.8 kcal/mol, activation energy 56.8 kcal/mol  ([1,4] hydrogen shift)
→ NC1=NC(Br)C=C1.O: ΔE 12.9 kcal/mol, activation energy 64.6 kcal/mol  (loss of water)
→ NC1=C[C@@H](O)[C@H](Br)N1: ΔE 10.1 kcal/mol, activation energy 87.6 kcal/mol

* * *

From C[C@@H]1C(=O)N[C@@H](ON)[C@@H]1F
→ C[C@@H]1C(O)=N[C@@H](ON)[C@@H]1F: ΔE 13.1 kcal/mol, activation energy 54.2 kcal/mol  ([1,3] hydrogen shift)
→ CC1C=C(ON)NC1=O.F: ΔE 15.2 kcal/mol, activation energy 72.1 kcal/mol  (loss of hydrogen fluoride)
→ C[C@@H]1C(=O)NC(=O)[C@@H]1F.N: ΔE -39.9 kcal/mol, activation energy 73.4 kcal/mol  (loss of ammonia)
→ CC1=C(O)N[C@@H](ON)[C@@H]1F: ΔE 24.3 kcal/mol, activation energy 81.1 kcal/mol  ([1,3] hydrogen shift)